Computed reactions, easiest found (gas phase, electronic energies; products apart; closed-shell steps only; from a machine-learned potential)

{"reactant": "CP1C(Cl)=C(N)CCC1F", "reactions_kj_mol": [{"product": "CP1C=CCC(N)=C1Cl.F", "barrier": 236, "reaction_energy": 41, "error": 3, "type": "loss of hydrogen fluoride"}, {"product": "CP(F)C1CCC(N)=C1Cl", "barrier": 263, "reaction_energy": -89, "error": 3}, {"product": "CP1C(Cl)=C([NH3+])[CH-]CC1F", "barrier": 320, "reaction_energy": 237, "error": 3, "type": "[1,3] hydrogen shift"}, {"product": "C=CC(F)P(C)/C(Cl)=C/N", "barrier": 440, "reaction_energy": 90, "error": 9}]}